Isomers, calculated energies in kcal/mol (gas phase, electronic energies; best shapes found)

COCCCN=S  0.0
CSN1CCCO1  0.2 ± 2.1
C/[S+]=N/CCC[O-]  35.4 ± 2.1

CC1=C(Cl)CC(C)CO1  0.0
CCC1CC(Cl)=C(C)O1  2.3 ± 0.6
CC1=C(Cl)CCCCO1  7.1 ± 0.6
CCCOC=C=C(C)Cl  37.5 ± 0.6
C#CC(C)(Cl)OCCC  39.1 ± 0.6

ClCC1CCNS1  0.0
NCCC(=S)CCl  5.3 ± 0.5
NCC/C(S)=C\Cl  7.7 ± 0.5
NC/C=C(/S)CCl  9.2 ± 0.5

NC(=O)N1CCCO1  0.0
C=CCN(O)C(N)=O  10.9 ± 0.6
N=C(O)N1CCCO1  17.0 ± 0.6
N=C([O-])[NH+]1CCCO1  30.1 ± 0.6